Easiest reactions found, calculated (gas phase, no zero-point energy; reactants and products apart; closed-shell steps only; from a machine-learned potential, ±0.7 kcal/mol)

C[C@@H]1B(O)C[C@H]1C[SiH3]
1. C=CC(C[SiH3])CBO; ΔE 5 kcal/mol; activation energy 47 kcal/mol
2. C[C@@H]1B(O)[SiH2]C[C@@H]1C; ΔE -12 kcal/mol; activation energy 47 kcal/mol
3. C[C@H](B=O)[C@@H](C)C[SiH3]; ΔE -18 kcal/mol; activation energy 53 kcal/mol
4. CCB(O)/C=C/C[SiH3]; ΔE -10 kcal/mol; activation energy 61 kcal/mol


C=C(SN)[C@@]1(C)O[C@H]1S
1. C=C(SN)C(C)(O)C=S; ΔE -10 kcal/mol; activation energy 41 kcal/mol
2. C=C(SN)C(C)OC=S; ΔE -13 kcal/mol; activation energy 64 kcal/mol


C#C/N=C/C.O=C1N=CC1S
1. C[C@@H]1N=C=C[C@@]2(N=C[C@H]2S)O1; ΔE -4 kcal/mol; activation energy 23 kcal/mol
2. C[C@@H]1N=C=CN2C(=O)[C@H](S)[C@@H]12; ΔE -26 kcal/mol; activation energy 24 kcal/mol
3. C=C=N[C@@H](C)C1=NC(=O)[C@@H]1S; ΔE -39 kcal/mol; activation energy 44 kcal/mol


COC1(C)CCCON1CN
1. C=C1CCCON1CN.CO; ΔE 19 kcal/mol; activation energy 57 kcal/mol
2. C=N.COC1(C)CCCON1; ΔE 24 kcal/mol; activation energy 63 kcal/mol
3. COC(C)(CCCO)/N=C\N; ΔE -35 kcal/mol; activation energy 67 kcal/mol